Calculated relative energies of isomers, eV (gas phase, electronic energies; best shapes found; machine-learned potential)

| isomer | energy |
|---|---|
| CC1=C(C)CCN=C1 | 0.00 |
| CC1=C(C)CNC=C1 | 0.10 ± 0.02 |
| CC1=CCNC=C1C | 0.12 ± 0.02 |
| C=C/C(C)=C(/C)C=N | 0.65 ± 0.02 |
| CC1=C(C)C2CN2C1 | 0.85 ± 0.02 |
| CC1=C[NH2+]C=C[C-]1C | 2.06 ± 0.03 |
| CC1=[C-]C[NH2+]C=C1C | 3.29 ± 0.03 |

| isomer | energy |
|---|---|
| C[C@]12C[C@H]1OC(=S)N2 | 0.00 |
| C/C(CC=O)=N/C=S | 0.24 ± 0.03 |
| C[C@]1(N=C=S)C[C@H]1O | 0.34 ± 0.03 |
| C[C@]12C[C@H]1OC(S)=N2 | 0.35 ± 0.03 |

| isomer | energy |
|---|---|
| COC(CCC(=O)O)OC | 0.00 |
| COC(C)(CC(=O)O)OC | 0.08 ± 0.02 |
| CO[C@H]1CC[C@@](O)(OC)O1 | 0.30 ± 0.02 |
| COC(CC=C(O)O)OC | 0.96 ± 0.02 |

| isomer | energy |
|---|---|
| O=C=NSOC=O | 0.00 |
| O=COC(=O)N=S | 0.81 ± 0.09 |
| O=COC12N=S1O2 | 1.11 ± 0.09 |

| isomer | energy |
|---|---|
| CC(=O)C(N)/C(C=O)=N\O | 0.00 |
| CC1=C(N)/C(=N\O)C(O)O1 | 0.06 ± 0.03 |
| C/C(O)=C(N)/C(C=O)=N\O | 0.44 ± 0.03 |
| CC(=O)C(N)/C(=C/O)N=O | 0.71 ± 0.03 |
| CC(=O)/C(N)=C1\C(O)N1O | 1.39 ± 0.03 |

| isomer | energy |
|---|---|
| COC1(C)CCCO1 | 0.00 |
| C=CC(C)(OC)OC | 0.98 ± 0.01 |
| COC/C=C(\C)OC | 1.11 ± 0.01 |